Easiest reactions found, calculated (electronic energies, gas phase; reactants and products apart; closed-shell steps only; machine-learned potential, ±0.7 kcal/mol)

Reactions of C#N.CS(=O)(=O)C1CS1

| product | barrier (kcal/mol) | reaction energy (kcal/mol) |
|---|---|---|
| C=S(=O)(OC=N)C1CS1 | 57.2 | 41.0 |
| CS(=O)(OC=N)=C1CS1 | 58.9 | 47.1 |

Reactions of BO.CC(C)(C)C1CS1

| product | barrier (kcal/mol) | reaction energy (kcal/mol) |
|---|---|---|
| CC(C)(C)C1C[OH+][BH2-]S1 | 37.4 | 0.5 |
| CC(C)(C)[C@H]1S[C@H]1BO.[H][H] | 42.9 | 1.9 |
| CC(SBO)C(C)(C)C | 43.4 | -45.9 |

Reactions of C=[N+](C)[O-].CS(=O)C1CS1

| product | barrier (kcal/mol) | reaction energy (kcal/mol) |
|---|---|---|
| C=[N+](C)OCC([S-])S(C)=O | 21.4 | 20.7 |
| CN1CSC(S(C)=O)CO1 | 34.9 | -27.9 |
| CN(O)CC1SC1S(C)=O | 38.9 | -26.3 |
| CN1CSCC(S(C)=O)O1 | 41.0 | -25.1 |